Isomers, calculated energies in kcal/mol (gas phase, electronic energies; best shapes found)

| isomer | energy |
|---|---|
| CC1=N[C@@H](CO)[C@H](C)O1 | 0.0 |
| C[C@@H]1N=C(CO)[C@H](C)O1 | 8.3 ± 0.6 |
| C[C@@H]1OCC=N[C@H]1CO | 18.7 ± 0.6 |
| C[C@@H]1O[C@@H]2CN2[C@H]1CO | 36.4 ± 0.6 |
| C[C@@H](/C=C/O)O[C@@H]1CN1 | 48.0 ± 0.6 |
| C[C@H](O)[C@H](CO)N1C=C1 | 87.4 ± 0.6 |

| isomer | energy |
|---|---|
| O=C=C=C=NC1CNCC1=O | 0.0 |
| O=C=C=C1N=CC2(CNC2)O1 | 17.3 ± 0.8 |
| C=[NH+]Cc1cnc(C#C[O-])o1 | 46.8 ± 2.2 |
| O=C=C=C1N[C]C2(CNC2)O1 | 47.0 ± 0.8 |
| O=C=C1C(=O)N1C=C1CNC1 | 60.3 ± 0.8 |

| isomer | energy |
|---|---|
| CCC1=C(F)C(=S)CC1 | 0.0 |
| CCC1=C(F)C(S)=CC1 | 6.5 ± 0.6 |
| FC1=C(S)CCC12CC2 | 17.1 ± 0.6 |
| CCC1(C(F)=C=S)CC1 | 42.4 ± 0.6 |
| FC1=C2CCC1(S)CC2 | 72.5 ± 2.1 |

| isomer | energy |
|---|---|
| C=C(Cl)/C(C)=C/N=C(/C)O | 0.0 |
| C=C(Cl)C(C)/C=N\C(C)=O | 0.0 |
| C=C(Cl)C(=C)C/N=C(/C)O | 7.1 ± 0.7 |
| CC1=C(Cl)CC1/N=C(/C)O | 9.9 ± 0.7 |

| isomer | energy |
|---|---|
| O=C(O)C1=CSCCS1 | 0.0 |
| O=C1SCCS/C1=C/O | 9.8 ± 0.6 |
| O=C=C1SCCSC1O | 29.6 ± 0.6 |
| O=C=CSCCSC=O | 30.8 ± 0.6 |
| O=C=C(C=O)SCCS | 31.4 ± 0.6 |
| O=C/C(=C\O)SCC=S | 35.3 ± 0.6 |
| O=C/C(=C/O)SCC=S | 36.8 ± 0.6 |
| O=CSCCSC#CO | 62.6 ± 0.6 |

| isomer | energy |
|---|---|
| CC1(Br)NCON=C1N | 0.0 |
| CC(=N)/C(N)=N\OCBr | 9.6 ± 0.6 |
| CC(=N)C(=N)NOCBr | 17.4 ± 0.6 |

| isomer | energy |
|---|---|
| CC(C)C1(C)[SiH2]OCC1=O | 0.0 |
| CC1=C(O[SiH3])COCC1C | 19.2 ± 0.7 |
| C[C@@H]1COCC(=O)[C@@]1(C)[SiH3] | 34.6 ± 0.7 |
| C[C@@H]1COC=C(O)[C@@]1(C)[SiH3] | 43.5 ± 0.7 |
| C=C(O)[C@@](C)([SiH3])[C@H](C)C=O | 44.2 ± 0.7 |
| C=CCOC/C(O)=C(/C)[SiH3] | 61.4 ± 0.7 |

| isomer | energy |
|---|---|
| C1COC2=C(C1)CCOC2 | 0.0 |
| C=CCC1CCOCC1=O | 6.9 ± 0.4 |
| C=CCC1=C(O)COCC1 | 14.2 ± 0.4 |
| C=COC1COCCC1=C | 24.6 ± 0.4 |

| isomer | energy |
|---|---|
| NCCCC(=O)C=C=O | 0.0 |
| NCCCC(O)=C=C=O | 22.3 ± 0.6 |
| NCCCC(=O)C#CO | 37.0 ± 0.6 |
| NCC/C=C(/O)C#CO | 47.8 ± 0.6 |

| isomer | energy |
|---|---|
| CC1=NC(=S)CC1N | 0.0 |
| CC(C)(C=N)N=C=S | 1.1 ± 0.6 |
| C=C/C(C)=N\C(N)=S | 1.7 ± 0.6 |
| C[C@@]12C[C@@H]1NC(S)=N2 | 12.5 ± 0.6 |
| C[C@@]1(N=C=S)C[C@@H]1N | 13.5 ± 0.6 |
| CC(/C=C\N)=N/C=S | 14.0 ± 0.6 |
| C/C(CC=N)=N/C=S | 18.1 ± 0.6 |